Lowest calculated barriers found (electronic energies, gas phase; reactants and products apart; closed-shell steps only; from a machine-learned potential)

From CC/C=C(/Cl)C(N=N)ONC

| product | barrier (kJ/mol) | reaction energy (kJ/mol) |
|---|---|---|
| CC/C=C(Cl)\C=N\N.CN=O | 137 ± 3 | +46 ± 3 |
| CC/C=C(/Cl)C(=O)N=N.CN | 213 ± 3 | -113 ± 3 |
| CC/C=C(Cl)\C(=N/N)ONC | 273 ± 3 | -48 ± 3 |

From C=C1CC1NO

| product | barrier (kJ/mol) | reaction energy (kJ/mol) |
|---|---|---|
| C=C(C)/C=[NH+]/[O-] | 201 ± 2 | -112 ± 2 |
| C=CC/C=N/O | 255 ± 2 | -130 ± 2 |
| C=C(O)CC=N | 257 ± 2 | -263 ± 2 |

From CC#CC1CP1

| product | barrier (kJ/mol) | reaction energy (kJ/mol) |
|---|---|---|
| CC#C/C=C\P | 192 ± 9 | +5 ± 2 |
| C=[PH]=CC#CC | 213 ± 9 | +138 ± 2 |
| CC#CCC=P | 237 ± 2 | +20 ± 2 |
| C=C(P)C#CC | 246 ± 9 | +10 ± 2 |
| C=C=C=CCP | 254 ± 2 | +57 ± 2 |

From CC[C@@H](C=O)[C@@H](C)S

| product | barrier (kJ/mol) | reaction energy (kJ/mol) |
|---|---|---|
| C=CS.CC/C=C/O | 244 ± 2 | +136 ± 2 |
| C=CC(C=O)CC.S | 288 ± 2 | +89 ± 2 |
| CC/C(=C\O)C(C)S | 299 ± 2 | +26 ± 2 |
| CC=S.CCCC=O | 326 ± 2 | +89 ± 2 |
| CCC(C=O)CCS | 378 ± 2 | +3 ± 2 |

From C#CC(N)C(=S)N=C

| product | barrier (kJ/mol) | reaction energy (kJ/mol) |
|---|---|---|
| C#CC(N)C1=NCS1 | 100 ± 2 | -3 ± 2 |
| C#CC=N.CN=C=S | 167 ± 2 | +7 ± 2 |

From C=C[C@@H](C#CC)[C@@]1(C)CN1

| product | barrier (kJ/mol) | reaction energy (kJ/mol) |
|---|---|---|
| C=CC(C#CC)/C(C)=N\C | 275 ± 3 | -35 ± 3 |
| CC1=CC(C2(C)CN2)=CC1 | 284 ± 3 | -147 ± 3 |

From CC#COCCC(N)F

| product | barrier (kJ/mol) | reaction energy (kJ/mol) |
|---|---|---|
| C=CC(N)F.CC=C=O | 147 ± 3 | -46 ± 3 |
| CC#COC/C=C/N.F | 192 ± 3 | +76 ± 3 |
| CC#COCCC=N.F | 195 ± 3 | +76 ± 3 |
| C[C@@H]1[C]OCC[C@@H](F)N1 | 288 ± 3 | +67 ± 3 |
| C[C@@H]1[C]OCC[C@H](F)N1 | 291 ± 3 | +86 ± 3 |
| CC#COCC.N=CF | 449 ± 3 | +85 ± 3 |

From C#CC1OC/C(=C(/C)O)C1=S

| product | barrier (kJ/mol) | reaction energy (kJ/mol) |
|---|---|---|
| C#CC1OCC(C(=C)O)=C1S | 104 ± 3 | +22 ± 3 |
| C/C(O)=C1/COc2ccsc21 | 187 ± 3 | -186 ± 3 |
| C/C(O)=C1/COC2=C=CSC21 | 206 ± 3 | +80 ± 3 |
| C#C[C@@H]1OC[C@H](C(C)=O)C1=S | 231 ± 3 | -12 ± 3 |

From CC[C@@H](OC)[C@@](C)(S)NC

| product | barrier (kJ/mol) | reaction energy (kJ/mol) |
|---|---|---|
| CC[C@@H](OC)[C@@](C)([S-])[NH2+]C | 122 ± 3 | +58 ± 3 |

From FC1=NNN1.S=C/C=C/Cl

| product | barrier (kJ/mol) | reaction energy (kJ/mol) |
|---|---|---|
| F[C@@]12NNN1[C@H](Cl)C=CS2 | 56 ± 3 | -122 ± 3 |
| F[C@@]12NNN1SC=C[C@H]2Cl | 84 ± 3 | -99 ± 3 |
| F[C@@]1([C@H](S)/C=C/Cl)N=NN1 | 105 ± 3 | -102 ± 3 |
| FC1=NNN1C(S)/C=C/Cl | 108 ± 3 | -64 ± 3 |
| F[C@@]1([C@H](C=S)CCl)N=NN1 | 142 ± 3 | -112 ± 3 |
| FC1=NNN1C(C=S)CCl | 162 ± 3 | -64 ± 3 |
| FC1=NNN1S/C=C\CCl | 198 ± 3 | -37 ± 3 |

From NC=C=C=C(/C=C/S)CN

| product | barrier (kJ/mol) | reaction energy (kJ/mol) |
|---|---|---|
| NCC1=C[C@@H](S)[C@@H](N)C#C1 | 172 ± 3 | +89 ± 3 |
| NC=C=C=C(CN)C1CS1 | 185 ± 9 | -4 ± 3 |

From CNN1C=C=C(NO)N(C)C1

| product | barrier (kJ/mol) | reaction energy (kJ/mol) |
|---|---|---|
| CNN1C=C/C(=N/O)N(C)C1 | 105 ± 3 | -188 ± 3 |
| C=N.CN1CN=CC=C1NO | 157 ± 3 | -173 ± 3 |